Loss of methane: 12 computed examples (gas phase, electronic energies; products apart, ions in contact; closed-shell steps only)

reaction energy in kcal/mol
- C[Si](C)(C)/C=C/CS → C.C[Si](C)=C/C=C\S: 44.1 ± 0.6
- CC[C@@H](CO)[C@@H](C)O → C.CCC(C=O)CO: 11.8 ± 0.3
- CCC(C)C[SiH2]C → C.CCC(C)C=[SiH2]: 48.0 ± 0.5
- C[BH2-][O+](C)CCO → C.CBOCCO: -42.0 ± 0.5
- CCC(C)C[SiH2]C → C.CC/C=C/[SiH2]C: 18.5 ± 0.5
- CC(=N)C1(C)CN1 → C.CC1(C#N)CN1: 8.2 ± 0.5
- B/C(=C(/C)N)N(N)C=C → BC(=C=N)N(N)C=C.C: 30.8 ± 0.6
- C=C(C)/C=C(\[O-])OC → C.C#C/C=C(\[O-])OC: 29.3 ± 0.3
- C/C(O)=N/C(C)(C)N=O → C.CC(C)(N=O)N=C=O: -3.2 ± 0.6
- C[C@]1(Cl)O[C@@]1(C)O → C.CC1(Cl)OC1=O: 16.9 ± 0.5
- C#CCc1cccc(/C=C/NC(C)=O)c1 → C.C#CCc1cccc(/C=C/N=C=O)c1: 17.1 ± 1.1
- CC(C)(NN)C1(C)CO1 → C.C/C(=N\N)C1(C)CO1: 7.8 ± 0.6